Calculated reactions, lowest barriers found (electronic energies, gas phase; products apart)

reaction, barrier, reaction energy (kcal/mol)
C[C-]1[S+]2NC12OCN>>CC(=S)C(=N)OCN  25.1 ± 2.1  -26.5 ± 0.6
C[C-]1[S+]2NC12OCN>>C=N.CC1SNC1=O  28.7 ± 0.6  -3.5 ± 0.6
C[C-]1[S+]2NC12OCN>>CC(=C=O)SNCN  43.9 ± 0.6  -11.9 ± 0.6